Calculated reactions (electronic energies, gas phase; relative to the pair in contact; products in contact; closed-shell steps only; ±0.6 kcal/mol)

C#CC/C=C(\[O-])[S:1][CH3:2].[FH:3]>>C#CC/C=C(\[O-])[SH:1].[CH3:2][F:3]
broken S1–C2, H4–F3; formed S1–H4, C2–F3
activation energy 88.5 kcal/mol; energy change 19.2 kcal/mol